Isomers, calculated energies in kJ/mol (gas phase, no zero-point energy; best shapes found; ±3 kJ/mol)

isomer,energy
CCCC1CNC(=O)N1,0
CC[C@@H]1C(=O)NC[C@@H]1N,28
CCCC(CN)N=C=O,73
CC[C@@H]1C(=O)N[C@H]1CN,101
CC[C@@H]1C(O)=N[C@H]1CN,165
CC[C@H]1[C@H](CN)N1C=O,191

---

isomer,energy
O=C1CC(Cl)CN1,0
CC(CCl)N=C=O,37
O=C1CC(CCl)N1,73
NC(C=C=O)CCl,137
OC1=CC(CCl)N1,203